Easiest reactions found, calculated (gas phase, no zero-point energy; relative to separate molecules; closed-shell steps only; machine-learned potential, ±0.03 eV)

Start: NC(=O)c1cc[nH]n1

| product | barrier (eV) | reaction energy (eV) |
|---|---|---|
| N=C(O)c1cc[nH]n1 | 2.06 | +0.56 |
| NC(=O)c1ccn[nH]1 | 2.25 | +0.05 |
| NC(=O)C1=N[NH2+][C-]=C1 | 3.97 | +3.22 |


Start: CSc1cc(SC)[nH]n1

| product | barrier (eV) | reaction energy (eV) |
|---|---|---|
| CSC1=CC(SC)N=N1 | 2.40 | +1.20 |


Start: NC#CS.O=C(F)SCP

| product | barrier (eV) | reaction energy (eV) |
|---|---|---|
| N=C=C(S)C(O)(F)SCP | 1.30 | -0.55 |
| NC(=C=S)C(O)(F)SCP | 1.33 | -0.55 |
| NC(=C=S)OC(F)SCP | 1.87 | +0.25 |
| OC(F)(NC#CS)SCP | 2.00 | +0.10 |